Computed reactions, easiest found (gas phase, no zero-point energy; products apart; closed-shell steps only)

{"reactant": "CCCC(O)(CC)CS", "reactions_kcal_mol": [{"product": "CCC/C(=C\\S)CC.O", "barrier": 69.0, "reaction_energy": 13.8, "error": 0.6, "type": "loss of water"}, {"product": "C/C=C(/CS)CCC.O", "barrier": 71.1, "reaction_energy": 15.6, "error": 0.6, "type": "loss of water"}, {"product": "CCCC(=O)CCC.S", "barrier": 77.7, "reaction_energy": 7.6, "error": 0.6, "type": "loss of hydrogen sulfide"}, {"product": "C=S.CCCC(O)CC", "barrier": 82.6, "reaction_energy": 30.6, "error": 0.7}, {"product": "CCC.CCC(=O)CS", "barrier": 86.6, "reaction_energy": 10.9, "error": 0.6}, {"product": "CC.CCCC(=O)CS", "barrier": 88.2, "reaction_energy": 10.8, "error": 0.6, "type": "loss of ethane"}, {"product": "CCCC(=O)CC.CS", "barrier": 89.1, "reaction_energy": 10.8, "error": 0.6, "type": "loss of methanethiol"}]}

{"reactant": "N=C(F)C1(C=O)NO1", "reactions_kcal_mol": [{"product": "N=C(F)C(=O)NC=O", "barrier": 41.6, "reaction_energy": -72.8, "error": 2.1}, {"product": "N=C(F)/C(C=O)=[NH+]/[O-]", "barrier": 45.3, "reaction_energy": -14.9, "error": 2.1, "type": "ring opening"}]}

{"reactant": "C=CC(=O)B(C)C(C)=C(C)C", "reactions_kcal_mol": [{"product": "C=C[B-](C)(C#[O+])C(C)=C(C)C", "barrier": 22.1, "reaction_energy": -3.3, "error": 0.8, "type": "[1,2] shift of a group"}, {"product": "C=C1C(=O)B(C)C(C)C1(C)C", "barrier": 81.8, "reaction_energy": -14.1, "error": 2.2}]}